Loss of hydrogen bromide: 6 computed examples (electronic energies, gas phase; products apart; closed-shell steps only; ±2 kJ/mol)

(reaction energy, barrier; kJ/mol)
- CP1C(F)=C(F)C1(C)Br → Br.C=C1C(F)=C(F)P1C: +88, 200
- C[C@@H](O)OC[C@](C)(F)Br → Br.C=C(F)COC(C)O: +98, 216
- C[C@H](Br)[C@@H](C)CBr → Br.C=CC(C)CBr: +97, 226
- C=CC(Br)C#CCC → Br.C=CC=C=C=CC: +89, 200
- C[C@H](Br)[C@@H](C)CBr → Br.C=C(C)C(C)Br: +80, 238
- C[C@@H]1[C@H](F)CC[C@H]1Br → Br.C[C@H]1C=CC[C@H]1F: +87, 219